[1,2] shift of a group, calculated barrier and reaction energy (gas phase, no zero-point energy; closed-shell steps only; machine-learned potential)

barrier, reaction energy in kJ/mol
BrCPC1=NSNC1 → C=[PH](Br)C1=NSNC1: 199 ± 2, 53 ± 2
C[C@H]1[C@@H]2CC(=O)CS[C@H]1C2 → CC1C2C[CH-][S+]1CC(=O)C2: 249 ± 9, 132 ± 3
O=C=C1CCC1(P)CCl → O=C=C1CCC(CCl)=[PH2]1: 264 ± 9, 51 ± 3
C=C([SiH3])C#N → [C-]#[N+]C(=C)[SiH3]: 252 ± 2, 96 ± 1
C[C@]12SS[C@H]1CN2N → CC12C(CN1N)S2=S: 120 ± 3, 69 ± 2
NC([SiH3])C(=O)O → [O-]/C(O)=C\[NH2+][SiH3]: 113 ± 2, 104 ± 2
O=C(O)C(NC(F)F)[N+](=O)[O-] → O=NOC(NC(F)F)C(=O)O: 181 ± 3, -10 ± 3
CC(=O)NNC(C(=O)O)[N+](=O)[O-] → CC(=O)N/[NH+]=C\C([O-])(O)[N+](=O)[O-]: 166 ± 4, 122 ± 4
C=CCNC(C(=O)O)[N+](=O)[O-] → C=CCNC(ON=O)C(=O)O: 209 ± 3, -3 ± 3
CO[C@H](C)[C@@](C)(PC)[C@@H](O)P → CO[C@H](C)[C@](C)(C=[PH2]O)PC: 336 ± 3, 30 ± 3
OP1=CC=1 → OC1C=P1: 250 ± 1, 86 ± 1
C=C1C(=N)CC1(F)Cl → C=C1N[C]CC1(F)Cl: 368 ± 9, 68 ± 2